Calculated relative energies of isomers, kcal/mol (gas phase, no zero-point energy; best shapes found; machine-learned potential, ±0.6 kcal/mol)

isomer,energy
C=C=C(N)C(C=O)=C(C)C,0.0
C=C=C(N)[C@@]1(C=O)C[C@@H]1C,7.9
C=C(C)[C@@]1(C=O)C(=C)[C@@H]1N,9.2
C=C=C(N)/C(=C/O)C(=C)C,9.9

isomer,energy
CC(Cl)CSS,0.0
CC(CCl)SS,0.5
SSCCCCl,1.8

isomer,energy
CO/C=N/C=C(/C)Cl,0.0
[C-]#[N+][C@@H](OC)[C@@H](C)Cl,11.9
CO[C@@H]1N=C[C@]1(C)Cl,18.9

isomer,energy
O=C1CC[C@@H]1[C@@H]1N=C1[SiH3],0.0
O=C1CC[C@@H]1[C@H]1N=C1[SiH3],1.2
O=C=CCCC1N=C1[SiH3],4.2
[C-]#[N+]C([SiH3])OC1=CCC1,16.0
C=CC(=C)OC1([SiH3])C=N1,21.0
[SiH3]C1(OC2=CCC2)C=N1,29.6
O=C1CCC1N1C=C1[SiH3],36.2

isomer,energy
N=C1C=CC1=N,0.0
C1=CC2N=[NH+][C-]12,74.8
C1=C2NN=C2C1,90.9
C1=C2C1C21NN1,95.1
C1=CC2=C1NN2,103.0

isomer,energy
CC(=O)CC(=O)F,0.0
C=C(F)OC(C)=O,16.7
C=C(O)OC(=C)F,41.5

isomer,energy
C=NC(=O)C(C)N,0.0
C=N/C(O)=C(/C)N,8.0
CC1[NH2+]CN=C1[O-],13.7
C/N=C1/OC1(C)N,19.8

isomer,energy
C/C=C1\NCCN1CC,0.0
CCN1[C]C(C)NCC1,32.7
CC#CN(CC)CCN,33.4

isomer,energy
C[C@@H]1C=C(Cl)[C@@](C)(F)CC1,0.0
CC/C(C)=C\C(Cl)=C(/C)F,21.4
C/C(F)=C/CC(C)/C=C/Cl,23.0

isomer,energy
CC1=CO[C@@H]2[SiH2][C@]12C,0.0
C[C@]12CO[C@@H]3[Si@@H]1[C@]32C,5.2
CC1=C(C)C([SiH2-])[O+]=C1,7.9
C[C@H]1C=[O+][C@@H]2[SiH-][C@@]21C,42.2